Calculated relative energies of isomers, kcal/mol (gas phase, no zero-point energy; best shapes found; ±0.5 kcal/mol)

CC(N)(C=O)CCl  0.0
C[C@]1(Cl)CO[C@@H]1N  12.3
C/C(N)=C\OCCl  16.9
C[C@@]1(N)CO[C@H]1Cl  17.5
C[C@@]1([NH3+])[CH-]O[C@H]1Cl  91.8

O=P(O)(O)OCC(O)Cl  0.0
OP1(O)(O)OCC(Cl)O1  10.3
O=P([O-])(O)[OH+]CC(O)Cl  33.7
O[C@@H](Cl)[C@@H]1OP1(O)(O)O  46.6